Calculated reactions and barriers (gas phase, no zero-point energy; relative to the pair in contact; products in contact; machine-learned potential)

C[O:2][CH2:1]C[NH2:3].O=[N+:4]=O>>C1[CH2:1][NH2+:3]1.C[O:2][N+:4](=O)[O-]
broken C1-O2; formed C1-N3, O2-N4
barrier 1.24 ± 0.02 eV   energy change -1.17 ± 0.02 eV


CO[CH2:1][Br:2].O=[N+:3]=O>>C[O+]=[CH2:1].O=[N+:3]([O-])[Br:2]
broken C1-Br2; formed Br2-N3
barrier 0.14 ± 0.02 eV   energy change -0.12 ± 0.02 eV

CO[CH2:1][Br:2].O=[N+]=[O:3]>>C[O+]=[CH2:1].O=N[O:3][Br:2]
broken C1-Br2; formed Br2-O3
barrier 0.45 ± 0.03 eV   energy change 0.28 ± 0.02 eV

CO[CH2:1]Br.O=[N+]=[O:2]>>C/[O+]=[CH:1]\Br.O=N[OH:2]
broken C1-H3; formed H3-O2
barrier 1.60 ± 0.09 eV   energy change -1.34 ± 0.02 eV

BrC[O:1][CH3:2].O=[N+:3]=[O:4]>>O=[N+:3]([O:1]CBr)[O:4][CH3:2]
broken O1-C2; formed O1-N3, C2-O4
barrier 2.16 ± 0.02 eV   energy change 0.12 ± 0.02 eV


COC[CH:1]1C[CH2:2]1.C[C+:3](C)C>>COC[CH+:1]C[CH2:2][C:3](C)(C)C
broken C1-C2; formed C2-C3
barrier 0.20 ± 0.02 eV   energy change -0.54 ± 0.02 eV

COCC1[CH2:1][CH2:2]1.C[C+:3](C)C>>COCC([CH2+:1])[CH2:2][C:3](C)(C)C
broken C1-C2; formed C2-C3
barrier 0.51 ± 0.02 eV   energy change 0.02 ± 0.02 eV